Computed reactions, easiest found (gas phase, electronic energies; reactants and products apart; closed-shell steps only; machine-learned potential)

BO.C=CCC1CS1
→ C[C@H](BO)C[C@@H]1CS1: activation energy 59 ± 2 kJ/mol; ΔE = -141 ± 2 kJ/mol
→ C=CCCCSBO: activation energy 160 ± 3 kJ/mol; ΔE = -192 ± 2 kJ/mol
→ BOCCCC1CS1: activation energy 233 ± 2 kJ/mol; ΔE = -62 ± 2 kJ/mol


NN.O=C(O)C1CS1
→ NNC(O)(O)C1CS1: activation energy 155 ± 2 kJ/mol; ΔE = -20 ± 2 kJ/mol
→ NNC(=O)C1CS1.O: activation energy 170 ± 2 kJ/mol; ΔE = -36 ± 2 kJ/mol
→ NNCC(S)C(=O)O: activation energy 174 ± 2 kJ/mol; ΔE = -75 ± 2 kJ/mol


C=C(C)CCC(N)O
→ C=C(C)CCC=O.N: activation energy 174 ± 2 kJ/mol; ΔE = 43 ± 2 kJ/mol
→ C=C(C)CCC=N.O: activation energy 228 ± 2 kJ/mol; ΔE = 56 ± 2 kJ/mol
→ C=C(C)C/C=C/O.N: activation energy 320 ± 2 kJ/mol; ΔE = 77 ± 2 kJ/mol
→ C=C(C)CC.N=CO: activation energy 436 ± 2 kJ/mol; ΔE = 43 ± 2 kJ/mol


C=P(C)(C)C.FC(F)C1CS1
→ CP(C)(C)(C)C1(C(F)F)CS1: activation energy 78 ± 3 kJ/mol; ΔE = -5 ± 3 kJ/mol
→ CP(C)(C)(C)C1SC1C(F)F: activation energy 93 ± 3 kJ/mol; ΔE = -13 ± 3 kJ/mol
→ CP1(C)(C)CCC(C(F)F)S1: activation energy 149 ± 4 kJ/mol; ΔE = -169 ± 3 kJ/mol


C=CCNSC.NSC1ONO1
→ CSNCCCC1(SN)ONO1: activation energy 354 ± 4 kJ/mol; ΔE = -123 ± 4 kJ/mol


C[SiH]1CCO/C1=N\N
→ C[SiH](C#[N+][NH-])CCO: activation energy 210 ± 2 kJ/mol; ΔE = 100 ± 2 kJ/mol
→ C[SiH](N)CCOC#N: activation energy 250 ± 3 kJ/mol; ΔE = -107 ± 2 kJ/mol


C=C/C=C\OC.OCCC1CS1
→ C=C/C=C(/CC(S)CCO)OC: activation energy 254 ± 9 kJ/mol; ΔE = -82 ± 4 kJ/mol


C/C(F)=C\Br.CC#CSCBr
→ C=C(F)C(Br)/C(C)=C/SCBr: activation energy 135 ± 3 kJ/mol; ΔE = -156 ± 3 kJ/mol
→ C=C(F)C(Br)/C(=C/C)SCBr: activation energy 163 ± 3 kJ/mol; ΔE = -150 ± 3 kJ/mol


CBC.[SiH3]C1CS1
→ C.CB[SiH2]C1CS1: activation energy 96 ± 2 kJ/mol; ΔE = 19 ± 2 kJ/mol
→ CB(C)C([SiH3])CS: activation energy 155 ± 2 kJ/mol; ΔE = -138 ± 2 kJ/mol
→ C[S+]1C([SiH3])[B-]1(C)C: activation energy 222 ± 2 kJ/mol; ΔE = -141 ± 2 kJ/mol


C/C=C(\C)C=N.N=C=C1NO1
→ C/C=C(C)/C=[NH+]\C([NH-])=C1\NO1: activation energy 39 ± 3 kJ/mol; ΔE = 15 ± 4 kJ/mol


C=C/C=C/OC.ClC1CS1
→ C/C=C\[C@H](OC)[C@H]1S[C@@H]1Cl: activation energy 205 ± 3 kJ/mol; ΔE = -82 ± 3 kJ/mol
→ COC/C=C\CC1(Cl)CS1: activation energy 235 ± 3 kJ/mol; ΔE = -76 ± 3 kJ/mol


C=C1CSC(N)C(=O)O1
→ C=C1CSC(N)O1.[C-]#[O+]: activation energy 251 ± 3 kJ/mol; ΔE = 46 ± 3 kJ/mol
→ C=C(C)OC(=O)C(N)=S: activation energy 253 ± 3 kJ/mol; ΔE = -21 ± 3 kJ/mol
→ CC(=O)CSC(N)=C=O: activation energy 270 ± 3 kJ/mol; ΔE = 75 ± 3 kJ/mol
→ C=C(C=S)O/C(O)=C/N: activation energy 274 ± 3 kJ/mol; ΔE = 146 ± 3 kJ/mol
→ C=C=CSC(N)C(=O)O: activation energy 349 ± 3 kJ/mol; ΔE = 91 ± 3 kJ/mol